[1,3] shift of a group, calculated (gas phase, electronic energies; closed-shell steps only; from a machine-learned potential)

(reaction energy, barrier; kcal/mol)
C1=CNSSC=1>>S=CC1=CNS1  -11.3 ± 0.4  36.8 ± 2.0
C/C=C(\C)P(N)[SiH3]>>C/C(=P/N)C(C)[SiH3]  1.0 ± 0.5  40.4 ± 0.6
N=C(Cl)C1(/N=C/O)CC1>>N=C(Cl)C1=NC(O)CC1  -19.9 ± 0.6  45.2 ± 2.1
Cc1ccc(CC(=O)C[O-])cc1>>Cc1ccc(COC[C-]=O)cc1  40.7 ± 0.5  67.5 ± 0.6
CP(C)C([O-])C(=O)CCCO>>CP(C)C([C-]=O)OCCCO  47.4 ± 0.8  83.2 ± 0.8
CC(=O)C([O-])F>>COC(F)[C-]=O  58.2 ± 0.4  84.8 ± 0.4